Computed reactions and barriers (gas phase, no zero-point energy; reactants and products apart; from a machine-learned potential)

NCO[CH:2](C=[CH2:1])[O:3][CH2:4]Cl → Cl[CH:4]=[O:3].NCO/[CH:2]=C\[CH3:1] (fragmentation): broken C2–O3, C4–H5; formed C1–H5; barrier 186 ± 3 kJ/mol; reaction energy 8 ± 3 kJ/mol

N[CH2:4][O:3][CH:2](C=[CH2:1])OCCl → ClCO/[CH:2]=C/[CH3:1].N[CH:4]=[O:3] (fragmentation): broken C2–O3, C4–H5; formed C1–H5; barrier 191 ± 3 kJ/mol; reaction energy -34 ± 3 kJ/mol

C=CC(OCCl)[O:1][CH2:2][NH2:3] → C=CC(OCCl)[OH:1].[CH2:2]=[NH:3] (fragmentation): broken O1–C2, N3–H4; formed O1–H4; barrier 212 ± 3 kJ/mol; reaction energy 63 ± 3 kJ/mol

ClCOC(OC[NH2:3])[CH:2]=[CH2:1] → ClCO[C@@H]1OC[NH:3][C@@H:2]1[CH3:1] (rearrangement): broken N3–H4; formed C1–H4, C2–N3; barrier 245 ± 3 kJ/mol; reaction energy -70 ± 3 kJ/mol

ClCOC(OC[NH2:3])[CH:2]=[CH2:1] → ClCOC1OC[NH:3][CH2:1][CH2:2]1 (rearrangement): broken N3–H4; formed C1–N3, C2–H4; barrier 265 ± 3 kJ/mol; reaction energy -63 ± 3 kJ/mol

C=C[CH:1](OCCl)[O:2]CN → C=C[C:1]OCCl.NC[OH:2] (fragmentation): broken C1–O2, C1–H3; formed O2–H3; barrier 277 ± 3 kJ/mol; reaction energy 248 ± 3 kJ/mol

---

C[C:1]1=C[NH:2]SC1=O.ClN1NC2=NS[N:3]=[C:4]21 → C[C@:1]1([C@@:4]23C(=NS[NH:3]2)NN3Cl)C=[N:2]SC1=O (addition): broken N2–H5; formed C1–C4, H5–N3; barrier 126 ± 5 kJ/mol; reaction energy -20 ± 5 kJ/mol

C[C:1]1=[CH:2]NSC1=O.ClN1C2=NSN=C2[NH:3]1 → C[C@H:1]1C(=O)SN[C@@H:2]1[N:3]1C2=NSN=C2N1Cl (addition): broken N3–H4; formed C1–H4, C2–N3; barrier 162 ± 4 kJ/mol; reaction energy -54 ± 4 kJ/mol

C[C:1]1=[CH:2]NSC1=O.ClN1C2=NS[N:4]=C2[NH:3]1 → C[C:1]1([N:4]2SN=C3C2=[N:3]N3Cl)C(=O)SN[CH2:2]1 (addition): broken N3–H5; formed C1–N4, C2–H5; barrier 198 ± 4 kJ/mol; reaction energy 45 ± 4 kJ/mol

---

CS[C:2]1(N=[CH2:1])C[O:3]1 → CS[C:2]1=N[CH2:1][O:3]C1 ([1,3] shift of a group): broken C2–O3; formed C1–O3; barrier 111 ± 2 kJ/mol; reaction energy -131 ± 2 kJ/mol

C1O[C:2]1(N=[CH2:1])[S:3][CH3:4] → C1O/[C:2]1=N/[CH3:1].[S:3]=[CH2:4] (fragmentation): broken C2–S3, C4–H5; formed C1–H5; barrier 208 ± 2 kJ/mol; reaction energy 125 ± 2 kJ/mol

C1OC1(S[CH3:3])[N:2]=[CH2:1] → C1OC12S[CH2:3][CH2:1][NH:2]2 (rearrangement): broken C3–H4; formed C1–C3, N2–H4; barrier 359 ± 2 kJ/mol; reaction energy -66 ± 2 kJ/mol